Calculated barriers for different R in [R]CC[N+](C)(C)[O-] ([1,2] shift of a group) (gas phase, electronic energies; closed-shell steps only; lowest routes found; ±0.6 kcal/mol)

R = 4-chlorophenyl: C[N+](C)([O-])CCc1ccc(Cl)cc1 → CON(C)CCc1ccc(Cl)cc1

barrier, kcal/mol
C[N+](C)([O-])CCBr → CON(C)CCBr: 61
C[N+](C)([O-])CCC(F)(F)F → CON(C)CCC(F)(F)F: 62
CC(=O)OCC[N+](C)(C)[O-] → CON(C)CCOC(C)=O: 62
C[N+](C)([O-])CCCC#N → CON(C)CCCC#N: 62
CC(C)(C)CC[N+](C)(C)[O-] → CON(C)CCC(C)(C)C: 62
C=CCCC[N+](C)(C)[O-] → C=CCCCN(C)OC: 62
C[N+](C)([O-])CCc1ccc(Cl)cc1 → CON(C)CCc1ccc(Cl)cc1: 63
C[N+](C)([O-])CCC#N → CON(C)CCC#N: 63
C[N+](C)([O-])CCCl → CON(C)CCCl: 63
C[N+](C)([O-])CCC=O → CON(C)CCC=O: 63
C[N+](C)([O-])CCC(F)F → CON(C)CCC(F)F: 64
CCCC[N+](C)(C)[O-] → CCCCN(C)OC: 64
C[N+](C)([O-])CCCC(=O)O → CON(C)CCCC(=O)O: 65
CC(=O)CC[N+](C)(C)[O-] → CON(C)CCC(C)=O: 66
C[N+](C)([O-])CCO → CON(C)CCO: 68